[1,3] hydrogen shift, calculated (gas phase, electronic energies; closed-shell steps only)

barrier in kcal/mol
COC(C)([O-])COc1ccccc1 | COC(C)(O)[CH-]Oc1ccccc1 | 43.9 ± 0.5
CO/C=C1/CC=C1NOO | CO/C=C1/CC/C1=N/OO | 76.3 ± 0.8
C#CCC([O-])(CBr)OC | [CH-]=C=CC(O)(CBr)OC | 38.0 ± 0.6
COC([O-])(CC(=O)O)CC1CCC1 | COC(O)([CH-]C1CCC1)CC(=O)O | 52.7 ± 0.5
O=C=C=C1NOC(=O)C1F | O=C=CC1=NOC(=O)C1F | 42.4 ± 0.7
COC(C)([O-])CCCl | [CH2-]C(O)(CCCl)OC | 46.2 ± 0.6
COC(C)([O-])Cc1ccncc1 | COC(C)(O)C=C1C=C[N-]C=C1 | 36.9 ± 0.9
NN(S)S/N=C(\O)CO | [NH3+]N([S-])S/N=C(\O)CO | 34.6 ± 0.6
C=CC(O)N(C)CCl | C=[C-]C(O)[NH+](C)CCl | 73.9 ± 0.6
[BH3-][N+]#CC | BN=CC | 23.0 ± 0.3
COC([O-])(CC#N)CC(C)=O | COC(O)(/C=C(\C)[O-])CC#N | 42.1 ± 0.8
COC([O-])(CC(C)C)CC(F)F | COC(O)([CH-]C(C)C)CC(F)F | 54.0 ± 0.8
COC(C)([O-])CC(C)=O | COC(C)(O)/C=C(/C)[O-] | 36.1 ± 0.4
N/C(O)=C(/N)S | N/C(O)=C(/[NH3+])[S-] | 42.8 ± 0.4
COC(C)([O-])CCN | [CH2-]C(O)(CCN)OC | 46.7 ± 0.6
COC(C)([O-])CS(C)(=O)=O | COC(C)(O)C=S(C)(=O)[O-] | 36.7 ± 0.7
C=C(C)CC(C)([O-])OC | [CH2-]/C(C)=C/C(C)(O)OC | 42.2 ± 0.4
C[SiH2]C(C)C(=O)ON | C[SiH2]/C(C)=C(\O)ON | 69.6 ± 0.6
COC([O-])(CC(C)=O)CC(F)F | COC(O)(/C=C(\C)[O-])CC(F)F | 39.6 ± 0.8
COC(C)([O-])C[N+](=O)[O-] | COC(C)(O)C=[N+]([O-])[O-] | 34.7 ± 0.7
CC(=C(O)O)C(C)CO | C[C@@H](C(=O)O)[C@H](C)CO | 57.1 ± 0.4
COC(C)([O-])CB(O)O | COC(C)(O)C=[B-](O)O | 44.3 ± 0.6
O=NC(=C=C=S)CCl | O=N/C(C=C=S)=C/Cl | 70.4 ± 2.2
COC(C)([O-])CBr | COC(C)(O)[CH-]Br | 42.8 ± 0.5
NC#C/C(S)=C(\N)CBr | NC#CC(=S)C(N)CBr | 57.9 ± 0.6